Lowest calculated barriers found (electronic energies, gas phase; relative to the pair in contact; products in contact; ±4 kJ/mol)

reaction, barrier, reaction energy (kJ/mol)
C=[N+]([O-])[O-].O=C1C=C(Cl)C(=O)N1>>C=[N+]([O-])O.O=C1N=C([O-])C=C1Cl,3,0
C=[N+]([O-])[O-].O=C1C=C(Cl)C(=O)N1>>O=C1C=C(C[N+](=O)[O-])C(=O)N1.[Cl-],35,-139
C=[N+]([O-])[O-].O=C1C=C(Cl)C(=O)N1>>C[N+](=O)[O-].O=C1N=C([O-])C=C1Cl,46,-44
C=[N+]([O-])[O-].O=C1C=C(Cl)C(=O)N1>>C=[N+]([O-])OC1C(=O)NC([O-])=C1Cl,58,52